Lowest calculated barriers found (gas phase, electronic energies; reactants and products apart; closed-shell steps only; machine-learned potential)

reactant: ClC/C=C\Cc1ccccc1.c1cc[nH]c1
product: ClCCC(Cc1ccccc1)n1cccc1
barrier: 65.9 ± 1.2 kcal/mol
reaction energy: -24.2 ± 1.1 kcal/mol

reactant: CC1=C(Cl)N[C@H]2C[C@@]2(C)C1
product: CC1=C=N[C@H]2C[C@@]2(C)C1.Cl
barrier: 56.2 ± 0.7 kcal/mol
reaction energy: 54.7 ± 0.7 kcal/mol

reactant: CC1=C(Cl)N[C@H]2C[C@@]2(C)C1
product: CC1=C(Cl)N=CC(C)(C)C1
barrier: 78.4 ± 0.7 kcal/mol
reaction energy: -11.4 ± 0.7 kcal/mol

reactant: CC1=C(Cl)N[C@H]2C[C@@]2(C)C1
product: C[C@@]12C[C@@H]1N1[C@@H](Cl)[C@]1(C)C2
barrier: 78.7 ± 0.7 kcal/mol
reaction energy: 20.7 ± 0.7 kcal/mol

reactant: ClC/C=C/c1cccs1.O=[N+]([O-])O
product: ON1O[C@H](CCl)[C@@H](c2cccs2)O1
barrier: 31.2 ± 0.9 kcal/mol
reaction energy: -7.1 ± 0.9 kcal/mol

reactant: ClC/C=C/c1cccs1.O=[N+]([O-])O
product: ON1O[C@H]2C=C(/C=C/CCl)S[C@H]2O1
barrier: 39.0 ± 0.9 kcal/mol
reaction energy: 10.0 ± 0.9 kcal/mol

reactant: ClC/C=C/c1cccs1.O=[N+]([O-])O
product: ON1O[C@H]2C=CS[C@@]2(/C=C/CCl)O1
barrier: 41.1 ± 0.9 kcal/mol
reaction energy: 14.9 ± 0.9 kcal/mol

reactant: C=C1C[Si]1(F)P.CC#C[SiH2]O
product: C=C(C)[Si](F)(P)O[SiH2]C#CC
barrier: 11.1 ± 0.8 kcal/mol
reaction energy: -83.5 ± 0.8 kcal/mol

reactant: C=C1C[Si]1(F)P.CC#C[SiH2]O
product: C/C=C(/CC1=C[Si]1(F)P)[SiH2]O
barrier: 30.6 ± 0.8 kcal/mol
reaction energy: -34.1 ± 0.8 kcal/mol

reactant: C=C1C[Si]1(F)P.CC#C[SiH2]O
product: CC#C[SiH2]OC[C@H]1C[Si@@]1(F)P
barrier: 48.3 ± 0.8 kcal/mol
reaction energy: -20.4 ± 0.8 kcal/mol

reactant: CCC(=O)P(Br)C(=O)Br
product: CCC(=O)P(Br)Br.[C-]#[O+]
barrier: 27.1 ± 0.6 kcal/mol
reaction energy: -9.5 ± 0.6 kcal/mol

reactant: CCC(=O)P(Br)C(=O)Br
product: CCC1(Br)OC(=O)P1Br
barrier: 32.0 ± 0.6 kcal/mol
reaction energy: 0.6 ± 0.6 kcal/mol

reactant: CCC(=O)P(Br)C(=O)Br
product: CCC(=O)O/C(Br)=P/Br
barrier: 35.1 ± 0.6 kcal/mol
reaction energy: 8.2 ± 0.6 kcal/mol

reactant: CCC(=O)P(Br)C(=O)Br
product: CCC(=O)C(=O)P(Br)Br
barrier: 36.6 ± 0.7 kcal/mol
reaction energy: -10.4 ± 0.6 kcal/mol

reactant: CCC(=O)P(Br)C(=O)Br
product: CC=C=O.O/C(Br)=P/Br
barrier: 50.6 ± 0.6 kcal/mol
reaction energy: 43.0 ± 0.6 kcal/mol

reactant: CCC(=O)P(Br)C(=O)Br
product: C/C=C1\OC(O)(Br)P1Br
barrier: 57.5 ± 0.6 kcal/mol
reaction energy: 21.0 ± 0.7 kcal/mol

reactant: C=C1OC(=N)CC1(C)O
product: C=C(N)OC(=C)C(C)=O
barrier: 58.0 ± 0.6 kcal/mol
reaction energy: 16.8 ± 0.6 kcal/mol

reactant: C=C1OC(=N)CC1(C)O
product: C[C@]12OC(=N)C[C@@]1(C)O2
barrier: 58.9 ± 0.7 kcal/mol
reaction energy: 3.2 ± 0.6 kcal/mol

reactant: C=C1OC(=N)CC1(C)O
product: C=C(O)C(C)(O)CC#N
barrier: 63.9 ± 0.6 kcal/mol
reaction energy: 1.0 ± 0.6 kcal/mol

reactant: C=C1OC(=N)CC1(C)O
product: C=C(O)C1(C)CC(=N)O1
barrier: 67.8 ± 0.6 kcal/mol
reaction energy: 13.7 ± 0.6 kcal/mol

reactant: C=C1OC(=N)CC1(C)O
product: CC(=O)C(C)(O)CC#N
barrier: 68.0 ± 0.6 kcal/mol
reaction energy: -11.0 ± 0.6 kcal/mol

reactant: C=C1OC(=N)CC1(C)O
product: C=C1CC(=N)OC1=C.O
barrier: 69.3 ± 0.6 kcal/mol
reaction energy: 14.2 ± 0.6 kcal/mol

reactant: C=C1OC(=N)CC1(C)O
product: C=C(OC(C)=N)C(C)=O
barrier: 87.7 ± 0.6 kcal/mol
reaction energy: 5.9 ± 0.6 kcal/mol

reactant: CCO.FC(F)/C=C/CCl
product: CCOC(CCl)CC(F)F
barrier: 51.0 ± 0.7 kcal/mol
reaction energy: -20.6 ± 0.7 kcal/mol

reactant: CCO.FC(F)/C=C/CCl
product: CCOC(CCCl)C(F)F
barrier: 52.0 ± 0.7 kcal/mol
reaction energy: -19.3 ± 0.7 kcal/mol

reactant: CCO.FC(F)/C=C/CCl
product: OCCC(CCl)CC(F)F
barrier: 88.8 ± 0.7 kcal/mol
reaction energy: -25.0 ± 0.7 kcal/mol

reactant: ClC/C=C\C1CO1.O=[O+][O-]
product: ClC[C@H]1OOO[C@H]1[C@@H]1CO1
barrier: 5.4 ± 0.8 kcal/mol
reaction energy: -56.6 ± 0.8 kcal/mol

reactant: ClC/C=C\C1CO1.O=[O+][O-]
product: OOO/C(=C/CCl)C1CO1
barrier: 31.7 ± 2.1 kcal/mol
reaction energy: -46.0 ± 0.8 kcal/mol

reactant: C=COC.CS(=O)(=O)/C=C/CCl
product: C=S(=O)(/C=C/CCl)OC(C)OC
barrier: 51.8 ± 0.9 kcal/mol
reaction energy: 26.2 ± 0.8 kcal/mol

reactant: C=COC.CS(=O)(=O)/C=C/CCl
product: COC(C)OS(C)(=O)=C=CCCl
barrier: 53.6 ± 0.8 kcal/mol
reaction energy: 34.3 ± 0.8 kcal/mol

reactant: C=COC.CS(=O)(=O)/C=C/CCl
product: C=COCC(C=S(C)(=O)O)CCl
barrier: 71.9 ± 0.8 kcal/mol
reaction energy: 16.4 ± 0.8 kcal/mol

reactant: CS.O=C(O)C/C=C\CCl
product: CSC(O)(O)C/C=C\CCl
barrier: 42.2 ± 0.7 kcal/mol
reaction energy: 2.6 ± 0.7 kcal/mol

reactant: CS.O=C(O)C/C=C\CCl
product: CSC(CCl)CCC(=O)O
barrier: 44.8 ± 0.7 kcal/mol
reaction energy: -26.1 ± 0.7 kcal/mol

reactant: CS.O=C(O)C/C=C\CCl
product: CSC(CCCl)CC(=O)O
barrier: 51.5 ± 2.1 kcal/mol
reaction energy: -25.2 ± 0.7 kcal/mol

reactant: C=C/C=C\OC.O=C/C=C/CCl
product: CO[C@H]1C=CC[C@H](CCl)[C@H]1C=O
barrier: 22.5 ± 0.8 kcal/mol
reaction energy: -38.7 ± 0.8 kcal/mol

reactant: C=C/C=C\OC.O=C/C=C/CCl
product: COC=C=CCC(O)/C=C/CCl
barrier: 42.6 ± 0.8 kcal/mol
reaction energy: 2.6 ± 0.8 kcal/mol

reactant: C=C/C=C\OC.O=C/C=C/CCl
product: C=C=C[C@H](OC)[C@@H](C=O)CCCl
barrier: 44.7 ± 0.8 kcal/mol
reaction energy: -8.2 ± 0.8 kcal/mol

reactant: COC(=O)/C=C\CCl.c1cc[nH]c1
product: COC(=O)[C@H]1[C@@H](CCl)[C@H]2C=C[C@@H]1N2
barrier: 24.0 ± 0.9 kcal/mol
reaction energy: -4.6 ± 0.9 kcal/mol

reactant: COC(=O)/C=C\CCl.c1cc[nH]c1
product: COC(=O)[C@H](/C=C/Cl)[C@H]1CC=CN1
barrier: 44.2 ± 0.9 kcal/mol
reaction energy: 0.6 ± 0.9 kcal/mol

reactant: COC(=O)/C=C\CCl.c1cc[nH]c1
product: COC(=O)/C(=C\CCl)C1C=CCN1
barrier: 60.6 ± 0.9 kcal/mol
reaction energy: 4.0 ± 0.9 kcal/mol

reactant: COC(=O)/C=C\CCl.c1cc[nH]c1
product: C=CCCl.COC(=O)n1cccc1
barrier: 86.9 ± 0.9 kcal/mol
reaction energy: -1.1 ± 0.9 kcal/mol